Isomers by computed energy, kJ/mol (electronic energies, gas phase; best shapes found; machine-learned potential)

| isomer | energy |
|---|---|
| CCC(=N)C(F)(F)F | 0 |
| C/C=N/CC(F)(F)F | 12 ± 2 |
| C[C@@H]1N[C@H]1C(F)(F)F | 58 ± 2 |

| isomer | energy |
|---|---|
| C[C@@]12C=C[C@]1(CO)N=CN2N | 0 |
| C=C/C(CO)=C(/C)N(N)C#N | 28 ± 3 |
| CC1(N(N)C#N)CC=C1CO | 40 ± 3 |
| CC1=C(CO)C(N=C=NN)C1 | 77 ± 3 |
| CC1(N2NC2=N)CC=C1CO | 122 ± 3 |

| isomer | energy |
|---|---|
| NC(/C=C/C(=O)O)CCl | 0 |
| NC(/C=C\C(=O)O)CCl | 3 ± 3 |
| NC(/C=C/Cl)CC(=O)O | 10 ± 3 |
| O=C(O)C[C@@H]1N[C@H]1CCl | 45 ± 3 |
| OC(O)=C[C@@H]1N[C@H]1CCl | 125 ± 3 |
| OC1(O)C[C@H]2[C@H](CCl)N21 | 155 ± 3 |

| isomer | energy |
|---|---|
| COC1=CC(C)SC1=O | 0 |
| COC(=C=O)/C=C(/C)S | 174 ± 3 |
| COC1=C([O-])[S+]=C(C)C1 | 190 ± 9 |